Calculated reactions and barriers (gas phase, no zero-point energy; relative to separate molecules; products apart, ions in contact)

reactant: C(=[O:3])[OH:4].CN(C)/[CH:2]=[CH:1]\C(F)(F)F
product: CN(C)[CH:2]([CH2:1]C(F)(F)F)[O:3]C=[O:4]
bonds: broken O4–H5; formed C1–H5, C2–O3
barrier: 11.6 ± 0.8 kcal/mol
reaction energy: -18.5 ± 0.9 kcal/mol

reactant: CN(C)/[CH:2]=[CH:1]\C(F)(F)F.O=[CH:3]O
product: CN(C)[CH2:2][CH:1](C(F)(F)F)[C:3](=O)O
bonds: broken C3–H4; formed C1–C3, C2–H4
barrier: 55.2 ± 0.9 kcal/mol
reaction energy: -24.3 ± 0.9 kcal/mol

reactant: CC(/C=[CH:1]/N(C)C)=[CH2:2].O=[CH:3]O
product: CC(=C[CH:1](N(C)C)[C:3](=O)O)[CH3:2]
bonds: broken C3–H4; formed C1–C3, C2–H4
barrier: 38.6 ± 0.8 kcal/mol
reaction energy: -18.5 ± 0.8 kcal/mol

reactant: C(=[O:3])[OH:4].CN(C)/C=C/[C:1](C)=[CH2:2]
product: CN(C)/C=C/[CH:1](C)[CH2:2][O:3]C=[O:4]
bonds: broken O4–H5; formed C1–H5, C2–O3
barrier: 44.3 ± 0.8 kcal/mol
reaction energy: -9.2 ± 0.8 kcal/mol

reactant: C=C(C)/[CH:1]=[CH:2]/N(C)C.O=[CH:3]O
product: C=C(C)[CH:1]([CH2:2]N(C)C)[C:3](=O)O
bonds: broken C3–H4; formed C1–C3, C2–H4
barrier: 91.9 ± 1.0 kcal/mol
reaction energy: -18.4 ± 0.8 kcal/mol

reactant: C(=[O:3])[OH:4].CN(C)/[CH:2]=[CH:1]/C(F)F
product: CN(C)[CH:2]([CH2:1]C(F)F)[O:3]C=[O:4]
bonds: broken O4–H5; formed C1–H5, C2–O3
barrier: 10.7 ± 0.8 kcal/mol
reaction energy: -14.5 ± 0.8 kcal/mol

reactant: CN(C)/[CH:2]=[CH:1]/C(F)F.O=[CH:3][OH:4]
product: CN(C)[C@@H:2]([C@H:1](C(F)F)[CH:3]=O)[OH:4]
bonds: broken C3–O4; formed C1–C3, C2–O4
barrier: 37.1 ± 0.8 kcal/mol
reaction energy: -2.3 ± 0.8 kcal/mol

reactant: C(=[O:3])[OH:4].CN(C)/[CH:2]=[CH:1]/C(F)F
product: CN(C)[CH2:2][CH:1](C(F)F)[O:3]C=[O:4]
bonds: broken O4–H5; formed C1–O3, C2–H5
barrier: 49.2 ± 0.8 kcal/mol
reaction energy: -6.2 ± 0.8 kcal/mol

reactant: CN(C)/[CH:1]=C/[CH:2](F)F.O[CH:4]=[O:3]
product: CN(C)[CH:1](C=[C:2](F)F)[O:3][CH2:4]O
bonds: broken C2–H5; formed C1–O3, H5–C4
barrier: 55.6 ± 0.8 kcal/mol
reaction energy: 19.6 ± 0.8 kcal/mol

reactant: CN(C)/[CH:1]=C/[CH:2](F)F.O[CH:4]=[O:3]
product: CN(C)[CH:1](C=[C:2](F)F)[CH:4](O)[OH:3]
bonds: broken C2–H5; formed C1–C4, H5–O3
barrier: 57.9 ± 0.8 kcal/mol
reaction energy: 9.8 ± 0.8 kcal/mol

reactant: C(=[O:3])[OH:4].CN(C)/[CH:2]=[CH:1]/Cl
product: CN(C)[CH:2]([CH2:1]Cl)[O:3]C=[O:4]
bonds: broken O4–H5; formed C1–H5, C2–O3
barrier: 12.0 ± 0.6 kcal/mol
reaction energy: -16.2 ± 0.6 kcal/mol

reactant: CN(C)/[CH:2]=[CH:1]/Cl.O=[CH:3][OH:4]
product: CN(C)[C@@H:2]([C@H:1](Cl)[CH:3]=O)[OH:4]
bonds: broken C3–O4; formed C1–C3, C2–O4
barrier: 40.6 ± 0.7 kcal/mol
reaction energy: -2.0 ± 0.6 kcal/mol

reactant: CN(/C=C/Cl)[CH3:1].O=[CH:2][OH:3]
product: CN(/C=C/Cl)[CH2:1][CH:2]=O.[OH2:3]
bonds: broken C1–H4, C2–O3; formed C1–C2, H4–O3
barrier: 80.4 ± 0.7 kcal/mol
reaction energy: 10.5 ± 0.6 kcal/mol

reactant: CN(/C=C/Cl)[CH3:1].O[CH:3]=[O:2]
product: CN(/C=C/Cl)[CH2:1][CH:3](O)[OH:2]
bonds: broken C1–H4; formed C1–C3, H4–O2
barrier: 82.5 ± 0.7 kcal/mol
reaction energy: -1.7 ± 0.6 kcal/mol

reactant: CN(C)/[CH:1]=[CH:2]/N(C)C.[N+](#[CH:3])[O-:4]
product: CN(C)[C@H:1]1[C@H:2](N(C)C)[CH:3]=N[O:4]1
bonds: formed C1–O4, C2–C3
barrier: 10.5 ± 0.8 kcal/mol
reaction energy: -45.4 ± 0.8 kcal/mol

reactant: CN(C)/C=C/N(C)[CH3:1].[N+](#[CH:2])[O-:3]
product: CN(C)/C=C/N(C)[CH2:1][O:3]N=[CH2:2]
bonds: broken C1–H4; formed C1–O3, H4–C2
barrier: 29.3 ± 0.8 kcal/mol
reaction energy: -28.3 ± 0.8 kcal/mol

reactant: C#[N+][O-:3].CN(C)/C=C/[N:1](C)[CH3:2]
product: C#[N+][O:3][CH3:2].CN(C)/C=C/[N-:1]C
bonds: broken N1–C2; formed C2–O3
barrier: 75.0 ± 2.2 kcal/mol
reaction energy: 47.6 ± 2.1 kcal/mol

reactant: CN(C)/[CH:2]=[CH:1]\C=O.[N+](#[CH:3])[O-:4]
product: CN(C)[C@@H:2]1[C@H:1](C=O)[CH:3]=N[O:4]1
bonds: formed C1–C3, C2–O4
barrier: 10.1 ± 0.7 kcal/mol
reaction energy: -41.2 ± 0.7 kcal/mol

reactant: CN(C)/C=C\[CH:1]=[O:2].[N+](#[CH:3])[O-:4]
product: CN(C)/C=C\[CH:1]1[O:2][CH:3]=N[O:4]1
bonds: formed C1–O4, O2–C3
barrier: 17.0 ± 0.7 kcal/mol
reaction energy: -29.7 ± 0.7 kcal/mol